[1,3] hydrogen shift: 10 computed examples (gas phase, electronic energies; closed-shell steps only; from a machine-learned potential, ±0.03 eV)

(reaction energy, barrier; eV)
CC1=C[C@@H]2N[C@@]1(S)OO2>>CC1=C[C@@H]2[NH2+][C@@]1([S-])OO2  0.62  1.77
CC(=C=CN)N(C)C>>C/C(=C/C=N)N(C)C  -0.67  2.17
CNO[C@@](C)(N)ON[C@@H](N)O>>CNO[C@@](C)(N)O[N-][C@@H]([NH3+])O  2.05  2.37
C[C@@]12C(=N)N[C@@H]1C[C@H]2N>>C[C@@]12C(N)=N[C@@H]1C[C@H]2N  0.08  2.64
C[SiH2]N1C(C)=NCCN1C>>C=C1NCCN(C)N1[SiH2]C  0.63  2.68
CC(=N/P)/C(C)=C/O>>C=C(NP)/C(C)=C/O  0.04  2.71
CSC1NC=C(NO)CN1C>>CS[C@@H]1[NH+]=C[C@H](N[O-])CN1C  1.45  3.00
C=C=C(C)C(=S)OCN(C)C>>C=CC(=C)C(=S)OCN(C)C  -0.50  3.04
CCC(=O)C/C=N/C>>C/C=C(\O)C/C=N/C  0.46  3.20
CCC1=NCC1=C(C)C>>CCC1=NC=C1C(C)C  1.49  3.99